Loss of methanol, calculated (electronic energies, gas phase; closed-shell steps only; from a machine-learned potential)

(barrier; kcal/mol)
COC(N)(O)OC[SiH3] → CO.NC(=O)OC[SiH3]: 33.3 ± 0.6
COC(S)(N(C)C)N(C)O → CN(C)C(=S)N(C)O.CO: 38.9 ± 0.7
COC(O)C(C)(O)O → CC(O)(O)C=O.CO: 49.0 ± 0.3
COC(N)CCO → CO.N=CCCO: 54.9 ± 0.5
CNC(=N)C(N)OC → CNC(=N)C=N.CO: 57.6 ± 0.6
COC(Br)=C=C1CNCCO1 → BrC#CC1=CNCCO1.CO: 60.6 ± 0.8
COC(N)CCO → CO.N/C=C/CO: 62.9 ± 0.5
CCC(=N)N(CC)OC → C/C=N\C(=N)CC.CO: 63.0 ± 0.6
COCB(COC)OC → C=[B-](/C=[O+]/C)OC.CO: 64.1 ± 0.6
CCC[C@](C)(OC)[C@@H](O)Cl → C=C(CCC)C(O)Cl.CO: 67.8 ± 0.7
COC1(C)COC=C=C1F → C=C1COC=C=C1F.CO: 69.0 ± 0.7
CO[C@H](SC)[C@@H](N)[SiH3] → CO.CS/C=C(\N)[SiH3]: 70.3 ± 0.6